Calculated reactions, lowest barriers found (gas phase, electronic energies; reactants and products apart; machine-learned potential)

# COC[SiH2][Cl+][Al-]([Cl])([Cl])[Cl]

| product | barrier (kJ/mol) | reaction energy (kJ/mol) | kind |
|---|---|---|---|
| CO[SiH](C)[Cl+][Al-]([Cl])([Cl])[Cl] | 218 ± 3 | -220 ± 3 |  |
| C[OH+]C[SiH-][Cl+][Al-]([Cl])([Cl])[Cl] | 230 ± 3 | 171 ± 3 | [1,3] hydrogen shift |

# C/N=C(/Br)OC(=S)Br

| product | barrier (kJ/mol) | reaction energy (kJ/mol) | kind |
|---|---|---|---|
| CN=C(Br)Br.O=C=S | 105 ± 2 | -120 ± 2 |  |

# COCNCCC=O

| product | barrier (kJ/mol) | reaction energy (kJ/mol) | kind |
|---|---|---|---|
| COCN1CCC1O | 209 ± 2 | 42 ± 2 |  |
| C=NCCC=O.CO | 251 ± 2 | 61 ± 2 | loss of methanol |
| COCNC/C=C\O | 310 ± 2 | 16 ± 2 | [1,3] hydrogen shift |
| COC.N=CCC=O | 359 ± 2 | 75 ± 2 |  |

# C[C@@H]1C(Br)=C([C@H]2CN2)S[C@H]1F

| product | barrier (kJ/mol) | reaction energy (kJ/mol) | kind |
|---|---|---|---|
| C=[NH+][CH-]C1=C(Br)[C@@H](C)[C@H](F)S1 | 176 ± 3 | 52 ± 3 | ring opening |
| Cc1csc(C2CN2)c1Br.F | 204 ± 3 | -29 ± 3 | loss of hydrogen fluoride |
| C/N=C/C1=C(Br)[C@@H](C)[C@H](F)S1 | 273 ± 3 | -60 ± 3 |  |
| CC1=C(Br)/C(=C\CN)SC1F | 310 ± 9 | -44 ± 3 |  |
| C/C(=C/F)[C@H](Br)C(=S)[C@H]1CN1 | 366 ± 3 | 74 ± 3 |  |

# C/C=C(\CC)ONC

| product | barrier (kJ/mol) | reaction energy (kJ/mol) | kind |
|---|---|---|---|
| C=N.CCC(=O)CC | 117 ± 2 | -132 ± 2 |  |
| CC=C=CC.CNO | 334 ± 2 | 127 ± 2 |  |
| C.C=CC(=C)ONC | 348 ± 9 | 77 ± 2 | loss of methane |

# CC(C)/C=C/Br.N[C@@H]1C[C@@H]1Br

| product | barrier (kJ/mol) | reaction energy (kJ/mol) | kind |
|---|---|---|---|
| CC(C)[C@H](CBr)N[C@@H]1C[C@@H]1Br | 222 ± 3 | -82 ± 3 | addition |

# [O-]/C=C1\OC=[S+]1

| product | barrier (kJ/mol) | reaction energy (kJ/mol) | kind |
|---|---|---|---|
| O=C=CSC=O | 130 ± 2 | -187 ± 2 |  |
| [CH]OC(=S)C=O | 160 ± 2 | 124 ± 2 | ring opening |
| [CH]SC(=O)C=O | 178 ± 9 | 50 ± 2 | ring opening |

# FSC1(Cl)N=CCCN1

| product | barrier (kJ/mol) | reaction energy (kJ/mol) | kind |
|---|---|---|---|
| Cl.FSC1=NCCC=N1 | 105 ± 3 | 37 ± 3 | loss of hydrogen chloride |
| ClC1=NCCC=N1.FS | 186 ± 3 | 85 ± 3 |  |
| FC1(Cl)N=CCCNS1 | 228 ± 3 | -2 ± 3 |  |
| Cl.FSC1=NC=CCN1 | 276 ± 3 | 26 ± 3 | loss of hydrogen chloride |